Computed reactions, easiest found (gas phase, no zero-point energy; products apart; from a machine-learned potential)

**C=COC(C)=C=C=O**
→ CC#CC(=O)CC=O: ΔE = -7.5 ± 0.3 kcal/mol   barrier 33.2 ± 0.3 kcal/mol  ([3,3] sigmatropic shift)
→ C=CC(=C=O)C(C)=O: ΔE = -29.0 ± 0.3 kcal/mol   barrier 43.6 ± 0.3 kcal/mol  ([1,3] shift of a group)
→ C#C.CC(=O)C=C=O: ΔE = +11.6 ± 0.4 kcal/mol   barrier 51.4 ± 0.3 kcal/mol  (loss of acetylene)
→ C=C=O.CC#CC=O: ΔE = +18.0 ± 0.3 kcal/mol   barrier 56.2 ± 0.3 kcal/mol  (loss of ketene)
→ CC(=C=C=O)CC=O: ΔE = -5.5 ± 0.3 kcal/mol   barrier 58.4 ± 0.3 kcal/mol  ([1,3] shift of a group)
→ CC1=C(CC=O)C1=O: ΔE = -1.0 ± 0.4 kcal/mol   barrier 62.7 ± 0.6 kcal/mol
→ CC1=C2C(=O)CC2O1: ΔE = +19.9 ± 0.3 kcal/mol   barrier 66.9 ± 2.0 kcal/mol
**CCCCSC(=O)Cl**
→ CCCCC(=O)SCl: ΔE = +7.9 ± 0.6 kcal/mol   barrier 52.7 ± 0.6 kcal/mol
→ C=CCC.OC(=S)Cl: ΔE = +35.2 ± 0.6 kcal/mol   barrier 57.3 ± 0.6 kcal/mol
→ CCCCOC(=S)Cl: ΔE = +17.8 ± 0.6 kcal/mol   barrier 64.9 ± 0.6 kcal/mol  ([1,3] shift of a group)
→ O=C(Cl)CCCCS: ΔE = +3.5 ± 0.6 kcal/mol   barrier 89.7 ± 0.6 kcal/mol